Ring opening, calculated barrier and reaction energy (electronic energies, gas phase; closed-shell steps only)

(barrier, reaction energy; kJ/mol)
FC12NCC(Cl)=C1N2>>[NH-]C1=C(Cl)C[NH+]=C1F  20 ± 2  -152 ± 2
CC1=COC1=S>>CC(=C=S)C=O  28 ± 2  -86 ± 2
NC1=COC1O>>N/C(C=O)=C\O  63 ± 2  -134 ± 2
CPCOC1=CCO1>>C=CC(=O)OCPC  105 ± 2  -169 ± 2
CCC1=C(N)CS1>>C=C(N)C(=S)CC  113 ± 2  -27 ± 2
CC1(C)C=CS1>>CC(C)=CC=S  118 ± 2  -26 ± 2
COC1=[S+]SNC[BH-]1Cl>>COC(=S)[BH-](Cl)C[NH+]=S  135 ± 9  107 ± 3
C/N=C(\C)C1=CCC1>>C=CC(=C)/C(C)=N/C  151 ± 2  -19 ± 2
COC1(C)CN=C1O>>C=N/C(O)=C(\C)OC  161 ± 2  4 ± 2
O=C1NC1(F)CO>>O=[C-]/[NH+]=C(\F)CO  167 ± 9  160 ± 9
CNC1=CC1(F)Cl>>CN[C]/C=C(\F)Cl  174 ± 2  39 ± 2
C=NC1=C(C)C(C)(C)C1>>C=NC(=C)C(C)=C(C)C  176 ± 3  -1 ± 3
C=C(O)N1C=C(C)C1>>C=C(C)/C=N\C(=C)O  189 ± 3  -59 ± 2
CC1CC=NN1>>C=C[N-]/[NH+]=C/C  259 ± 2  155 ± 2